Computed reactions and their energies (electronic energies, gas phase; products apart; machine-learned potential, ±0.5 kcal/mol)

CO/C(=C\O)PC

| product | reaction energy (kcal/mol) |
|---|---|
| CO/C(CO)=P\C | 4.0 |
| COC(C=O)PC | -1.8 |
| CO/C(C=O)=P/C.[H][H] | 26.9 |